Computed activation energies (electronic energies, gas phase; machine-learned potential)

O=C(O)N(O)CF
  O=C=O.ONCF   barrier 42.6 ± 0.5 kcal/mol
  O.O=C(O)/N=C\F   barrier 73.6 ± 0.5 kcal/mol
  O/N=C(\O)OCF   barrier 79.5 ± 0.6 kcal/mol

* * *

O=C(O)Nc1ccc(C(F)(F)F)cc1
  OC(O)=Nc1ccc(C(F)(F)F)cc1   barrier 50.3 ± 1.0 kcal/mol
  O.O=C=Nc1ccc(C(F)(F)F)cc1   barrier 56.5 ± 1.0 kcal/mol
  O=C(O)/N=C1/C=CC(C(F)(F)F)=CC1   barrier 88.0 ± 1.0 kcal/mol

* * *

O=C(O)N(O)c1ccc(C(F)(F)F)cc1
  O=C=O.ONc1ccc(C(F)(F)F)cc1   barrier 43.0 ± 1.1 kcal/mol

* * *

CC(=O)ON(CC#N)C(=O)O
  CC(=O)ONCC#N.O=C=O   barrier 31.7 ± 0.8 kcal/mol
  CC(=O)O.N#C/C=N\C(=O)O   barrier 48.1 ± 0.8 kcal/mol
  CC(=O)OC(=O)N(O)CC#N   barrier 53.7 ± 0.8 kcal/mol
  CC(=O)ON1CC(=N)OC1=O   barrier 62.5 ± 0.8 kcal/mol
  C=C=O.N#CCN(O)C(=O)O   barrier 66.3 ± 0.8 kcal/mol
  CC1(O)N=C=CN(C(=O)O)O1   barrier 69.3 ± 0.8 kcal/mol

* * *

O=C(O)N(CF)C(=O)O
  O=C=O.OC(O)=NCF   barrier 17.5 ± 0.6 kcal/mol
  O=C(O)O/C(O)=N/CF   barrier 54.8 ± 0.6 kcal/mol
  C=NC(=O)O.O=C(O)F   barrier 69.1 ± 0.6 kcal/mol
  O=C(O)/N=C(\O)OCF   barrier 79.6 ± 0.6 kcal/mol

* * *

CC#CN(C(N)=O)C(=O)O
  CC#CN=C(O)O.N=C=O   barrier 30.8 ± 0.7 kcal/mol
  CC=C=NC(N)=O.O=C=O   barrier 45.6 ± 0.7 kcal/mol
  CC#CNC(N)=O.O=C=O   barrier 47.2 ± 0.7 kcal/mol
  CC=C=NC(=O)O.N=C=O   barrier 54.6 ± 0.7 kcal/mol
  CC#CN=C=O.N=C=O.O   barrier 55.5 ± 0.7 kcal/mol

* * *

CC(C)N(C#N)C(=O)O
  CC(C)N=C=N.O=C=O   barrier 43.6 ± 0.6 kcal/mol
  CC(C)NC#N.O=C=O   barrier 46.8 ± 0.6 kcal/mol
  C=CC.N#CN=C(O)O   barrier 54.8 ± 0.6 kcal/mol
  C=CC.N=C=NC(=O)O   barrier 56.8 ± 0.6 kcal/mol
  CC(C)/N=C(\O)OC#N   barrier 65.2 ± 0.6 kcal/mol
  C=CC.N#CNC(=O)O   barrier 68.8 ± 0.6 kcal/mol
  CC1CN[C]N1C(=O)O   barrier 79.8 ± 0.6 kcal/mol

* * *

O=C(O)N(O)[SiH3]
  O=C=NO.O[SiH3]   barrier 36.2 ± 0.4 kcal/mol
  O=C=O.ON[SiH3]   barrier 47.6 ± 0.4 kcal/mol
  O=C(O)N[SiH2]O   barrier 51.7 ± 0.5 kcal/mol